Calculated reaction path (gas phase, no zero-point energy; from a machine-learned potential, ±0.5 kcal/mol)

O=C(Cl)C(O)(F)F → Cl.O=C(F)F.[C-]#[O+]

Start (Å)
O -0.62 0.67 -1.83
C 0.01 0.51 -0.85
Cl 1.65 1.14 -0.64
C -0.46 -0.27 0.40
O 0.39 -1.25 0.78
F -0.62 0.65 1.39
F -1.64 -0.82 0.15
H 1.27 -0.87 0.90

Saddle point (Å), 33.9 kcal/mol above the start
O -0.69 1.44 -1.49
C -0.28 0.71 -0.73
Cl 2.11 0.42 -0.77
C -0.53 -0.48 0.62
O 0.54 -1.00 0.91
F -1.13 0.34 1.49
F -1.49 -1.22 0.05
H 1.46 -0.44 0.21

Product (Å), 0.0 kcal/mol from the start
O -0.73 1.90 -2.05
C -0.78 1.16 -1.21
Cl 2.75 0.46 -0.79
C -0.75 -0.89 1.07
O 0.40 -1.13 0.99
F -1.28 0.05 1.81
F -1.71 -1.52 0.45
H 2.07 -0.26 0.01

Changing bonds at start, saddle and product (Å; atoms numbered as listed): C2–Cl3 1.77, 2.41, 3.62; C2–C4 1.55, 1.82, 3.06; O5–H8 0.96, 1.28, 2.12; Cl3–H8 2.56, 1.46, 1.28